Easiest reactions found, calculated (gas phase, electronic energies; relative to separate molecules; closed-shell steps only; from a machine-learned potential)

product, barrier, reaction energy (kJ/mol)

CN(C)C.N#CCF
CN(C)CC(=N)CF	270 ± 2	-59 ± 2
C/N=C(/CF)N(C)C	299 ± 2	-41 ± 2

---

F.N#CC(N)=O
N#CC(N)(O)F	138 ± 2	16 ± 2
N=C(F)C(N)=O	185 ± 2	-38 ± 2

---

CC(C)(C)C#N.S
CC(C)(C)C(=N)S	196 ± 2	-17 ± 2
CC(C)(C)[C]NS	238 ± 2	211 ± 2
CC(C)(C)/C=N/S	276 ± 9	36 ± 2

---

Br.CC#CC#N
CC#CC(=N)Br	142 ± 2	-9 ± 2
CC(Br)=C=C=N	162 ± 2	26 ± 2
C/C(Br)=C\C#N	183 ± 2	-132 ± 2
C/C=C(/Br)C#N	198 ± 9	-114 ± 2

---

Cl.N#CB(O)O
N#C[B-](O)([OH2+])Cl	115 ± 2	29 ± 2
N=C(Cl)B(O)O	179 ± 2	1 ± 2

---

CC#N.Oc1ccccc1
CC(=N)C1C=CC=CC1=O	137 ± 3	58 ± 3
CC1=N[C@@]2(O)C=C[C@@H]1C=C2	191 ± 3	98 ± 3
CC1=N[C@H]2C=C[C@@H]1C(O)=C2	202 ± 3	111 ± 3
CC1=N[C@@H]2C=C[C@@]1(O)C=C2	208 ± 3	122 ± 3
CC1=N[C@H]2C=C[C@@H]1C=C2O	209 ± 3	112 ± 3
C/C=N/C1C=CC=CC1=O	232 ± 3	94 ± 3
C=C=NC1C=CC=C(O)C1	266 ± 3	171 ± 3
C=C=NC1C=C(O)C=CC1	267 ± 3	175 ± 3
C=C=NC1C=CC(O)=CC1	280 ± 3	180 ± 3
N#CCC1C=CCC(O)=C1	306 ± 3	44 ± 3
N#CCC1C=CCC=C1O	312 ± 3	46 ± 3
N#CC[C@@H]1C=C[C@@H](O)C=C1	330 ± 3	69 ± 3